Computed barriers and reaction energies (electronic energies, gas phase; products apart; closed-shell steps only; machine-learned potential, ±0.6 kcal/mol)

reactant: CC/C(=N/[CH3:1])[CH:2](C)[Cl:3]
product: CC/C(N=[CH2:1])=[CH:2]/C.[ClH:3]
bonds: broken C1-H4, C2-Cl3; formed Cl3-H4
barrier: 59 kcal/mol
reaction energy: 17 kcal/mol

reactant: CC/C(=N/[CH3:1])[CH:2](Cl)[CH3:3]
product: CC/C(N=[CH2:1])=[CH:2]\Cl.[CH4:3]
bonds: broken C1-H4, C2-C3; formed C3-H4
barrier: 80 kcal/mol
reaction energy: 21 kcal/mol


reactant: C1C/C(=N/[CH3:2])C(=[CH2:1])O1
product: C1CC(N=[CH2:2])=C([CH3:1])O1
bonds: broken C2-H3; formed C1-H3
barrier: 37 kcal/mol
reaction energy: -4 kcal/mol

reactant: C=C1OCC/C1=[N:1]/[CH3:2]
product: C=C1OCC[C-]1[NH+:1]=[CH2:2]
bonds: broken C2-H3; formed N1-H3
barrier: 69 kcal/mol
reaction energy: 26 kcal/mol


reactant: CC1=[C:1](C)CC[C:2]1(C)[CH2:3][OH:4]
product: CC1=[C:2](C)CC[CH:1]1C.[CH2:3]=[O:4]
bonds: broken C2-C3, O4-H5; formed C1-H5
barrier: 47 kcal/mol
reaction energy: 22 kcal/mol

reactant: CC1(C[OH:3])CC[C:1](C)=[C:2]1C
product: C[C@@]12CC[C@@:1](C)([C@H:2]1C)[O:3]C2
bonds: broken O3-H4; formed C1-O3, C2-H4
barrier: 76 kcal/mol
reaction energy: -4 kcal/mol

reactant: CC1=C(C)[CH2:3]C[C:1]1(C)[CH2:2]O
product: CC1=[C:1](C)C[CH:3]=C1C.O[CH3:2]
bonds: broken C1-C2, C3-H4; formed C2-H4
barrier: 78 kcal/mol
reaction energy: 22 kcal/mol

reactant: CC1=C(C)[CH2:3]C[C:1]1(CO)[CH3:2]
product: CC1=[C:1](CO)C[CH:3]=C1C.[CH4:2]
bonds: broken C1-C2, C3-H4; formed C2-H4
barrier: 81 kcal/mol
reaction energy: 18 kcal/mol


reactant: C=[C:1]=CO[CH2:2]BCPC
product: C=[CH:1]/C=[O+]\[CH:2]=[BH-]/CPC
bonds: broken C2-H3; formed C1-H3
barrier: 34 kcal/mol
reaction energy: 8 kcal/mol

reactant: C=C=COC[BH:1][CH2:2][PH:3]C
product: C=C=COC[B:1]([CH3:2])[PH:3]C
bonds: broken B1-H4, C2-P3; formed B1-P3, C2-H4
barrier: 48 kcal/mol
reaction energy: -11 kcal/mol


reactant: N[C@@H:1]1N=C[C@@:2]([SiH2]F)([Cl:3])[C@H]1O
product: N[C:1]1=NC=[C:2]([SiH2]F)C1O.[ClH:3]
bonds: broken C1-H4, C2-Cl3; formed Cl3-H4
barrier: 43 kcal/mol
reaction energy: 0 kcal/mol

reactant: N[C@@H]1N=C[C@:1]([Cl:2])([SiH2:3]F)[C@H]1O
product: N[C@@H]1N=C[C@@H:1]([Si@@H:3](F)[Cl:2])[C@H]1O
bonds: broken C1-Cl2, Si3-H4; formed C1-H4, Cl2-Si3
barrier: 46 kcal/mol
reaction energy: -45 kcal/mol

reactant: N[C@@H]1[N:1]=C[C@:2](Cl)([SiH2]F)[C@H:3]1[OH:4]
product: NC([NH:1]/C=[C:2](/Cl)[SiH2]F)[CH:3]=[O:4]
bonds: broken C2-C3, O4-H5; formed N1-H5
barrier: 63 kcal/mol
reaction energy: 10 kcal/mol

reactant: O[C@@H]1[C@@](Cl)([SiH2]F)C=[N:3][C@H:2]1[NH2:1]
product: O[C@H]([C@](Cl)(C=[NH:3])[SiH2]F)[CH:2]=[NH:1]
bonds: broken N1-H4, C2-N3; formed N3-H4
barrier: 66 kcal/mol
reaction energy: 13 kcal/mol

reactant: N[C@@H:1]1N=C[C@](Cl)([SiH2]F)[C@H:2]1[OH:3]
product: N[C:1]1=[CH:2]C(Cl)([SiH2]F)C=N1.[OH2:3]
bonds: broken C1-H4, C2-O3; formed O3-H4
barrier: 72 kcal/mol
reaction energy: 3 kcal/mol


reactant: C[C@:1]1(CO)[O:2][CH2:3][C@H:4]1N
product: C/[C:1](CO)=[CH:4]/N.[O:2]=[CH2:3]
bonds: broken C1-O2, C3-C4
barrier: 65 kcal/mol
reaction energy: 15 kcal/mol

reactant: C[C@:1]1(CO)[O:2][CH2:3][C@H:4]1N
product: C[C:1](CO)=[O:2].N[CH:4]=[CH2:3]
bonds: broken C1-C4, O2-C3
barrier: 67 kcal/mol
reaction energy: 1 kcal/mol

reactant: C[C@]1(CO)O[CH2:1][C@H:2]1[NH2:3]
product: CC1(CO)O[CH:1]=[CH:2]1.[NH3:3]
bonds: broken C1-H4, C2-N3; formed N3-H4
barrier: 95 kcal/mol
reaction energy: 22 kcal/mol

reactant: C[C@]1(CO)O[CH2:1][C@H:2]1[NH2:3]
product: CC(CO)(O[CH3:1])[CH:2]=[NH:3]
bonds: broken C1-C2, N3-H4; formed C1-H4
barrier: 96 kcal/mol
reaction energy: 1 kcal/mol